Calculated reactions, lowest barriers found (gas phase, no zero-point energy; relative to separate molecules; products apart, ions in contact; closed-shell steps only)

reaction, barrier, reaction energy (kcal/mol)
C=CC(N)NO.FC(F)=S>>N[C@@H](NO)[C@@H](CF)C(F)=S,50 ± 1,-22 ± 1
CC/C(C)=C(/C)SNC>>C=N.CCC(C)C(C)=S,41 ± 1,10 ± 1
CC/C(C)=C(/C)SNC>>C/C=C(\C)C(C)=S.CN,55 ± 2,8 ± 1
CC/C(C)=C(/C)SNC>>C=C(CC)C(C)=S.CN,63 ± 1,10 ± 1
CC/C(C)=C(/C)SNC>>CCC(C)C(C)=S=NC,75 ± 1,22 ± 1
CC/C(C)=C(/C)SNC>>C=C=C(C)CC.CNS,88 ± 1,38 ± 1
CCC(C)(S)OCC(=N)Br>>Br.CCC1(C)OCC(=N)S1,31 ± 1,-3 ± 1
CCC(C)(S)OCC(=N)Br>>CCC(C)=S.N=C(Br)CO,42 ± 1,10 ± 1
CCC(C)(S)OCC(=N)Br>>C=C(S)CC.N=C(Br)CO,61 ± 1,15 ± 1
CCC(C)(S)OCC(=N)Br>>CC.CC(=S)OCC(=N)Br,80 ± 1,8 ± 1
CCC(C)(S)OCC(=N)Br>>CCC(C)=O.N=C(Br)CS,84 ± 1,0 ± 1
CCC(C)(S)OCC(=N)Br>>CCC(C)(S)O/C=C(/N)Br,90 ± 1,7 ± 1
C[C@H]([C@H](C#N)C[SiH3])[C@@H](C)N>>C[C@H]1[C@@H](C)NC(=N)[C@@H]1C[SiH3],66 ± 1,-8 ± 1
C[C@H]([C@H](C#N)C[SiH3])[C@@H](C)N>>C=[SiH2].C[C@H](C=C=N)[C@@H](C)N,85 ± 1,68 ± 1
C[C@H]([C@H](C#N)C[SiH3])[C@@H](C)N>>C[C@@H]1[C@@H](C[SiH3])[C]NN[C@@H]1C,90 ± 1,57 ± 1
C[C@H]([C@H](C#N)C[SiH3])[C@@H](C)N>>C[C@@H](N)[C@@H]1CN[C][C@@H]1C[SiH3],93 ± 1,41 ± 1
C[C@H]([C@H](C#N)C[SiH3])[C@@H](C)N>>C[C@H]1[C@H](N)CC(=N)[C@@H]1C[SiH3],95 ± 1,-2 ± 1
C[C@H]([C@H](C#N)C[SiH3])[C@@H](C)N>>C[C@H](C(=C=N)C[SiH3])[C@@H](C)N,96 ± 1,26 ± 1
CC(C)C#[N+]C(C)(C)C>>CC(C)C#[N+]CC(C)C,40 ± 1,6 ± 1
CC(C)C#[N+]C(C)(C)C>>C#[N+]C(C)(C)C.C=CC,58 ± 1,37 ± 1
CC(C)C#[N+]C(C)(C)C>>CC(C)[N+]#CC(C)(C)C,63 ± 1,1 ± 1
CC(C)C#[N+]C(C)(C)C>>CC(C)/C=[N+]1/CC1(C)C,77 ± 1,19 ± 1
C=C[C@@H](S)[C@@](F)(CC)NO>>CC[C@@]1(F)NO[C@H](C)[C@H]1S,51 ± 1,-14 ± 1
C=C[C@@H](S)[C@@](F)(CC)NO>>CC[C@@](F)(NO)[C@@H]1S[C@H]1C,57 ± 1,-7 ± 1
C=C[C@@H](S)[C@@](F)(CC)NO>>CC[C@]1(F)[C@H](S)[C@@H](C)N1O,63 ± 1,-3 ± 1
C=C[C@@H](S)[C@@](F)(CC)NO>>C=C[C@H]1S[C@]1(F)NCC.O,63 ± 1,-16 ± 1
C=C[C@@H](S)[C@@](F)(CC)NO>>C=CC(=[SH+])C(N)(F)CC.[OH-],70 ± 1,45 ± 2
CCC#CC(=O)CC(C)=O>>C=C(C)OC(=C=C=O)CC,42 ± 1,12 ± 1
CCC#CC(=O)CC(C)=O>>CCC#C/C(O)=C/C(C)=O,61 ± 1,-5 ± 1
CCC#CC(=O)CC(C)=O>>CC=C=C=C(O)CC(C)=O,63 ± 1,15 ± 1
CCC#CC(=O)CC(C)=O>>C=C(O)CC(=O)C#CCC,71 ± 1,10 ± 1
CCC#CC(=O)CC(C)=O>>CC(=O)CC(O)=C=C1CC1,78 ± 1,28 ± 1
CNC(=O)/C(C)=C(\C)F>>C/N=C(O)\C(C)=C(/C)F,46 ± 1,14 ± 1
CNC(=O)/C(C)=C(\C)F>>C=C(F)/C(C)=C(/[O-])[NH2+]C,49 ± 1,37 ± 1
CNC(=O)/C(C)=C(\C)F>>C/C=C(/C)F.CN=C=O,72 ± 1,19 ± 1
CNC(=O)/C(C)=C(\C)F>>C[C@@H](F)[C@@]1(C)C(=O)N1C,72 ± 1,33 ± 1
CNC(=O)/C(C)=C(\C)F>>C=C=C(C)C(=O)NC.F,74 ± 1,26 ± 1
CNC(=O)/C(C)=C(\C)F>>CNC1=C(C)C(F)CO1,82 ± 1,17 ± 1
C=C(O)N(C)CC(N)CC>>C=C([O-])[NH+](C)CC(N)CC,40 ± 1,13 ± 1
C=C(O)N(C)CC(N)CC>>CCC(N)CN(C)C(C)=O,42 ± 1,-22 ± 1
C=C(O)N(C)CC(N)CC>>C/N=C(\C)O.C=C(N)CC,63 ± 1,4 ± 1
C=C(O)N(C)CC(N)CC>>C=C(O)N(C)CC=N.CC,111 ± 1,22 ± 1
CC1=C(O)CNCC1C>>CNCC(C)C(C)=C=O,91 ± 1,18 ± 1
CC1=C(O)CNCC1C>>C=NC/C(O)=C(/C)CC,108 ± 1,17 ± 1
O=CN1CCC1=O>>O=C=CC/N=C\O,56 ± 1,27 ± 1
O=CN1CCC1=O>>O=C1CCN=CO1,56 ± 1,-3 ± 1
O=CN1CCC1=O>>C=C.O=C=NC=O,59 ± 1,20 ± 1
O=CN1CCC1=O>>O=C=NCCC=O,71 ± 1,2 ± 1
O=CN1CCC1=O>>O=C1CCOC=N1,75 ± 1,3 ± 1
O=CN1CCC1=O>>O=C=CCNC=O,85 ± 1,12 ± 1
O=CN1CCC1=O>>O=CN1CC=C1O,91 ± 1,32 ± 1
C[C@@H]1CCN[C@]1(C)[SiH2]C=N>>C[C@@H]1CCN[Si@@H](C=N)[C@@H]1C,73 ± 1,-29 ± 1